Computed reactions and their energies (gas phase, no zero-point energy; relative to separate molecules; products apart, ions in contact; closed-shell steps only; from a machine-learned potential)

C=C/C=C/N(C)C.Oc1ccccc1

| product | reaction energy (eV) | kind |
|---|---|---|
| CN(C)[C@@H]1C=CC[C@@H]2C(O)=CC=C[C@@H]21 | 0.01 ± 0.04 | [4+2] cycloaddition |
| C=CC(CN(C)C)Oc1ccccc1 | -0.18 ± 0.04 | addition |
| C/C=C/C(c1ccccc1O)N(C)C | -1.01 ± 0.04 | addition |

---

C=C/C(=C/OC(N)=S)SC

| product | reaction energy (eV) | kind |
|---|---|---|
| C=CC(C=O)SC.N=C=S | 0.54 ± 0.03 |  |
| C=C/C(=C/O)SC.N=C=S | 0.47 ± 0.03 |  |
| CC/C=C([S-])/C=[O+]/C(N)=S | 1.18 ± 0.09 | [1,4] shift of a group |

---

C[C@@]1(F)CC[C@@]1(Cl)C=C=O

| product | reaction energy (eV) | kind |
|---|---|---|
| C=C(F)CC/C(Cl)=C\C=O | -0.05 ± 0.03 |  |
| CC1(F)CCC(Cl)=CC1=O | -1.30 ± 0.03 | [1,3] shift of a group |
| C=C1CCC1(Cl)C=C=O.F | 0.79 ± 0.03 | loss of hydrogen fluoride |
| C[C@@]1(F)C[C@H]2[C@H](C=O)[C@]21Cl | 0.45 ± 0.03 |  |
| CC1=CCC1(Cl)C=C=O.F | 0.75 ± 0.03 | loss of hydrogen fluoride |
| O=C1C[C@@]2(F)CC[C@@]2(Cl)C1 | -0.87 ± 0.03 |  |
| C[C@@]1(F)C[C@H]2C(=O)C[C@]21Cl | 0.02 ± 0.03 |  |
| C#CO.CC1(F)CC=C1Cl | 2.61 ± 0.03 |  |

---

C/C=N\OCOC

| product | reaction energy (eV) | kind |
|---|---|---|
| CC#[NH+].COC[O-] | 1.81 ± 0.02 |  |
| C=CN=O.COC | 1.66 ± 0.02 |  |